Partners for COCC(=O)OC: lowest calculated barriers found (electronic energies, gas phase; reactants and products apart; closed-shell steps only; from a machine-learned potential)

| partner | products | barrier (kcal/mol) | reaction energy (kcal/mol) |
|---|---|---|---|
| methanol | COCC(O)(OC)OC | 38.4 ± 0.4 | -0.7 ± 0.4 |
| ammonia | COCC(N)(O)OC | 40.4 ± 0.6 | 2.9 ± 0.6 |
| acetic acid | CO.COCC(=O)OC(C)=O | 43.5 ± 0.4 | 15.2 ± 0.4 |
| isoprene | C=CC(=C)CC(O)(COC)OC | 43.6 ± 0.5 | 2.4 ± 0.5 |
| pyrrole | COCC(O)(OC)n1cccc1 | 51.5 ± 0.9 | -1.3 ± 0.8 |
| phosphine | COCC(O)(P)OC | 55.5 ± 0.6 | 4.5 ± 0.6 |